Calculated reactions, lowest barriers found (gas phase, no zero-point energy; reactants and products apart; closed-shell steps only)

Reactant: C=CO.CP(C)CC=C=O
Product: CP(C)C[C@@H]1C[C@@H](O)C1=O
Reaction energy: -0.97 ± 0.03 eV
Barrier: 1.28 ± 0.03 eV

Reactant: C=CO.CP(C)CC=C=O
Product: CC(O)C(=O)/C=C/P(C)C
Reaction energy: -1.38 ± 0.03 eV
Barrier: 1.74 ± 0.03 eV

Reactant: C=CO.CP(C)CC=C=O
Product: CC(O)OC#CCP(C)C
Reaction energy: +0.22 ± 0.03 eV
Barrier: 1.75 ± 0.03 eV

Reactant: C=CO.CP(C)CC=C=O
Product: CP(C)CC(C=O)CC=O
Reaction energy: -1.36 ± 0.03 eV
Barrier: 2.08 ± 0.03 eV

Reactant: C=CO.CP(C)CC=C=O
Product: CP(C)CC#COCCO
Reaction energy: +0.71 ± 0.03 eV
Barrier: 2.29 ± 0.03 eV

---

Reactant: O=C=C(Cc1ccncc1)OC(F)(F)F
Product: O=C/C(=C/c1ccncc1)OC(F)(F)F
Reaction energy: -0.49 ± 0.05 eV
Barrier: 2.50 ± 0.05 eV

---

Reactant: C=CC(F)SC.O=C1N2NC12Cl
Product: CS/C(F)=C\C[C@@]1(O)N2N[C@]21Cl
Reaction energy: -1.05 ± 0.04 eV
Barrier: 1.15 ± 0.04 eV

---

Reactant: CS/N=C(\C)N.O=C1NC1CO
Product: C=C(N)N(SC)[C@@]1(O)N[C@@H]1CO
Reaction energy: -0.21 ± 0.04 eV
Barrier: 1.28 ± 0.04 eV

---

Reactant: CC1=C(F)CCCO1
Product: C=C.C=C(F)C(C)=O
Reaction energy: +1.15 ± 0.02 eV
Barrier: 2.33 ± 0.02 eV

Reactant: CC1=C(F)CCCO1
Product: C=CCC(F)C(C)=O
Reaction energy: +0.06 ± 0.02 eV
Barrier: 3.08 ± 0.02 eV

Reactant: CC1=C(F)CCCO1
Product: C=C=C(F)CCCO
Reaction energy: +1.40 ± 0.02 eV
Barrier: 3.68 ± 0.02 eV

Reactant: CC1=C(F)CCCO1
Product: CC1=C=CCCO1.F
Reaction energy: +2.22 ± 0.02 eV
Barrier: 3.86 ± 0.03 eV

Reactant: CC1=C(F)CCCO1
Product: C=COC(C)C(=C)F
Reaction energy: +0.91 ± 0.02 eV
Barrier: 3.92 ± 0.02 eV

Reactant: CC1=C(F)CCCO1
Product: C/C=C(\F)CCC=O
Reaction energy: +0.12 ± 0.02 eV
Barrier: 4.77 ± 0.03 eV

---

Reactant: C1=CCC=C1.O=C=CCOc1ccccc1
Product: O=C1[C@@H]2CC=C[C@@H]2[C@H]1COc1ccccc1
Reaction energy: -1.13 ± 0.03 eV
Barrier: 0.71 ± 0.03 eV

Reactant: C1=CCC=C1.O=C=CCOc1ccccc1
Product: O=C=CCO[C@@]12C=CC=C[C@@H]1[C@H]1C=C[C@@H]2C1
Reaction energy: +0.22 ± 0.03 eV
Barrier: 1.65 ± 0.03 eV

---

Reactant: C#CC(=O)C(=O)SC
Product: C#C/C(O)=C(\[O-])[S+]=C
Reaction energy: +1.97 ± 0.09 eV
Barrier: 2.46 ± 0.09 eV

Reactant: C#CC(=O)C(=O)SC
Product: C#CC(=O)C(=S)OC
Reaction energy: +0.62 ± 0.02 eV
Barrier: 2.83 ± 0.02 eV

Reactant: C#CC(=O)C(=O)SC
Product: C=C=C1OCSC1=O
Reaction energy: -0.08 ± 0.02 eV
Barrier: 2.85 ± 0.09 eV

---

Reactant: CC(N)=C=O.O
Product: CC(N)=C(O)O
Reaction energy: -0.92 ± 0.02 eV
Barrier: 1.40 ± 0.02 eV

Reactant: CC(N)=C=O.O
Product: CC(N)C(=O)O
Reaction energy: -1.84 ± 0.02 eV
Barrier: 1.70 ± 0.02 eV